Computed reactions, easiest found (gas phase, no zero-point energy; machine-learned potential, ±0.3 kcal/mol)

Reactant: C=C=CC(=C)C(=C)C
Product: C=C1C=C(C(=C)C)C1
Barrier: 34.1 kcal/mol
Reaction energy: -8.7 kcal/mol

Reactant: C=C=CC(=C)C(=C)C
Product: C#C/C=C(\C)C(=C)C
Barrier: 48.8 kcal/mol
Reaction energy: -4.1 kcal/mol